Calculated reaction path (gas phase, no zero-point energy; from a machine-learned potential, ±0.6 kcal/mol)

C=C(/C=C\C)C(N)O → C=C/C=C(\C)C(N)O ([1,5] hydrogen shift)

19
reactant, positions in Å
C 1.39 0.15 -0.54
C 0.09 0.39 -0.34
C -0.98 -0.59 -0.60
C -0.95 -1.90 -0.34
C 0.16 -2.67 0.30
C -0.40 1.73 0.17
N 0.65 2.72 0.20
O -0.94 1.61 1.47
H 2.14 0.89 -0.31
H 1.72 -0.80 -0.94
H -1.89 -0.18 -1.01
H -1.84 -2.47 -0.60
H -0.25 -3.43 0.97
H 0.75 -3.21 -0.44
H 0.83 -2.03 0.86
H -1.26 2.03 -0.44
H 1.03 2.86 -0.73
H 0.26 3.60 0.51
H -0.22 1.33 2.04

19
transition state, 37 kcal/mol above the reactant
C 1.24 -0.25 0.05
C -0.03 0.27 -0.29
C -1.08 -0.57 -0.67
C -1.04 -1.93 -0.36
C 0.15 -2.59 0.02
C -0.42 1.68 0.12
N 0.69 2.59 -0.08
O -0.81 1.76 1.47
H 1.87 0.40 0.66
H 1.79 -0.79 -0.70
H -2.05 -0.12 -0.88
H -1.99 -2.41 -0.17
H 0.02 -3.50 0.60
H 0.96 -2.67 -0.69
H 0.82 -1.49 0.58
H -1.32 1.96 -0.43
H 1.11 2.46 -1.00
H 0.38 3.55 -0.00
H 0.00 1.68 1.99

19
product, -1 kcal/mol relative to the reactant
C 1.11 -0.26 0.86
C -0.15 0.20 0.20
C -1.09 -0.61 -0.31
C -1.08 -2.07 -0.38
C -0.02 -2.84 -0.61
C -0.37 1.70 0.13
N 0.67 2.30 -0.68
O -0.35 2.31 1.40
H 1.35 0.40 1.70
H 1.96 -0.23 0.18
H -1.99 -0.13 -0.70
H -2.04 -2.55 -0.25
H -0.11 -3.92 -0.65
H 0.96 -2.42 -0.80
H 1.01 -1.27 1.24
H -1.38 1.88 -0.25
H 0.79 1.80 -1.55
H 0.43 3.26 -0.90
H 0.58 2.48 1.60

Bond lengths, start to saddle to product (Å; atoms in order): C5-H15 1.09, 1.41, 2.64; C1-H15 2.65, 1.41, 1.09


CC1=CC(=O)[C@H]2C[C@@H]1C2 → CC1=CC[C@H]2C[C@@H]1C2=O ([1,3] shift of a group)

19
reactant, positions in Å
C -2.19 -0.08 -1.14
C -0.79 -0.18 -0.62
C 0.17 -0.94 -1.18
C 1.51 -0.92 -0.57
O 2.45 -1.55 -1.00
C 1.60 -0.04 0.66
C 0.93 1.33 0.33
C -0.41 0.62 0.60
C 0.37 -0.30 1.57
H -2.90 -0.35 -0.35
H -2.41 0.95 -1.43
H -2.35 -0.73 -1.99
H 0.01 -1.55 -2.06
H 2.60 -0.07 1.07
H 1.16 2.07 1.10
H 1.09 1.75 -0.66
H -1.25 1.20 0.99
H 0.51 0.16 2.55
H 0.03 -1.33 1.68

19
transition state, 50 kcal/mol above the reactant
C -2.31 -0.06 -1.23
C -0.89 0.03 -0.75
C 0.08 -0.83 -1.22
C 1.38 -0.91 -0.57
O 2.27 -1.66 -0.96
C 1.55 -0.06 0.68
C 0.90 1.30 0.47
C -0.54 1.01 0.20
C 0.82 -0.66 1.85
H -2.97 -0.31 -0.40
H -2.65 0.88 -1.65
H -2.42 -0.84 -1.98
H -0.13 -1.55 -2.01
H 2.63 0.00 0.87
H 1.01 1.91 1.37
H 1.35 1.85 -0.36
H -1.31 1.69 0.55
H 0.73 -0.08 2.75
H 0.64 -1.73 1.91

19
product, 4 kcal/mol relative to the reactant
C -2.21 -0.07 -1.12
C -0.88 0.12 -0.47
C -0.06 -1.12 -0.16
C 1.36 -0.80 -0.65
O 2.03 -1.15 -1.58
C 1.61 -0.01 0.64
C 1.02 1.39 0.47
C -0.36 1.30 -0.13
C 0.55 -0.95 1.26
H -2.85 -0.71 -0.52
H -2.71 0.89 -1.27
H -2.09 -0.55 -2.09
H -0.54 -2.05 -0.45
H 2.63 -0.00 1.03
H 0.99 1.91 1.43
H 1.67 1.98 -0.18
H -0.91 2.22 -0.30
H -0.11 -0.51 2.01
H 0.99 -1.88 1.64

Changing bonds at start, saddle and product (Å; atoms numbered as listed): C8-C9 1.55, 2.72, 2.80; C3-C9 2.83, 3.16, 1.55


C/N=C1/CC(=O)N=C1C → C=C1NC(=O)C/C1=N/C ([1,3] hydrogen shift)

17
reactant, positions in Å
C -2.00 1.05 0.38
N -1.24 -0.01 1.03
C -0.11 -0.41 0.58
C 0.68 -1.49 1.26
C 1.95 -1.54 0.43
O 2.92 -2.21 0.63
N 1.83 -0.65 -0.70
C 0.71 -0.02 -0.62
C 0.34 0.97 -1.67
H -2.71 1.43 1.10
H -1.38 1.88 0.04
H -2.55 0.65 -0.46
H 0.91 -1.26 2.30
H 0.17 -2.45 1.23
H -0.67 0.79 -2.04
H 1.05 0.90 -2.48
H 0.36 1.98 -1.26

17
transition state, 68 kcal/mol above the reactant
C -2.24 0.83 0.61
N -1.38 -0.20 1.16
C -0.24 -0.40 0.63
C 0.74 -1.44 1.10
C 1.93 -1.32 0.15
O 2.89 -2.03 0.08
N 1.69 -0.15 -0.62
C 0.43 0.25 -0.53
C 0.20 1.15 -1.61
H -3.26 0.62 0.89
H -1.97 1.80 1.04
H -2.17 0.91 -0.48
H 1.08 -1.26 2.12
H 0.32 -2.45 1.06
H 0.24 0.66 -2.57
H 1.69 0.80 -1.56
H -0.51 1.96 -1.55

17
product, -7 kcal/mol relative to the reactant
C -2.33 0.75 0.49
N -1.40 -0.22 1.03
C -0.24 -0.36 0.53
C 0.73 -1.38 1.07
C 1.91 -1.34 0.12
O 2.91 -2.02 0.14
N 1.65 -0.35 -0.79
C 0.43 0.32 -0.62
C 0.05 1.36 -1.38
H -3.29 0.62 0.99
H -1.99 1.77 0.67
H -2.47 0.61 -0.58
H 1.06 -1.13 2.07
H 0.29 -2.38 1.09
H 0.69 1.72 -2.17
H 2.31 -0.12 -1.51
H -0.88 1.87 -1.22

Bond lengths, start to saddle to product (Å; atoms in order): C9-H16 1.09, 1.53, 2.71; N7-H16 2.49, 1.33, 1.01